Calculated reactions, lowest barriers found (gas phase, no zero-point energy; products apart; machine-learned potential)

Reactant: C=C1OCCN1OC
Product: C=O.CC1=NCCO1
Reaction energy: -1.61 ± 0.02 eV
Barrier: 1.00 ± 0.03 eV

Reactant: C=C1OCCN1OC
Product: CON1CCCC1=O
Reaction energy: -1.34 ± 0.02 eV
Barrier: 2.77 ± 0.09 eV